Easiest reactions found, calculated (gas phase, electronic energies; machine-learned potential)

reaction, barrier, reaction energy (kJ/mol)
C=C[C@@H]1[C@@H]([C@@H](N)Cl)N1C>>C=N[C@@H](/C=C\C)[C@@H](N)Cl  130 ± 3  -64 ± 3
C=C[C@@H]1[C@@H]([C@@H](N)Cl)N1C>>C/C=C\C(=N\C)C(N)Cl  258 ± 9  -68 ± 3